Retro-[2+2] cycloaddition: 6 computed examples (gas phase, no zero-point energy; products apart; closed-shell steps only; from a machine-learned potential)

(barrier, reaction energy; kJ/mol)
CCC1(C#CN)CCO1 | C=C(C#CN)CC.C=O | 223 ± 9 | 41 ± 3
CCNC1(C)OCS1 | C=O.CCNC(C)=S | 97 ± 2 | -7 ± 3
CC[C@@H]1ON[C@]1(C)[SiH3] | CC(=N)[SiH3].CCC=O | 153 ± 9 | -140 ± 2
C[C@@H]1CC(=S)[C@H]1C | C=CC.CC=C=S | 195 ± 2 | 117 ± 2
C[C@@]1(Cl)CN[C@@]1(C)N | C/C(N)=C(/C)Cl.C=N | 251 ± 2 | 82 ± 3
CC(=O)C1(O)COO1 | C=O.CC(=O)C(=O)O | 118 ± 9 | -274 ± 1